Isomers, calculated energies in kcal/mol (electronic energies, gas phase; best shapes found; from a machine-learned potential)

OC1=NOCNC=N1 < O/N=C(/O)C1N=CN1 < O=NC(=O)C1NCN1 < [O-]/N=C(\O)[N+]1=CNC1 < O=N[C@]1(O)[C@@H]2NCN21
0.0, 24.1 ± 0.6, 51.2 ± 2.1, 59.0 ± 0.6, 64.7 ± 0.6

O=C(S)Cl < OC(=S)Cl < O=CSCl
0.0, 8.1 ± 0.3, 11.9 ± 0.3

C=CC(=O)C(C)CC < C=C/C(O)=C(/C)CC < C=C(CC)/C(O)=C\C < CCC1(C)CC=C1O < C/C=C(/C)C1(O)CC1
0.0, 8.8 ± 0.3, 11.2 ± 0.3, 15.5 ± 0.3, 20.6 ± 0.3

CC1=C(C)C(C)P(C)C1 < C[C@H]1CP(C)[C@@H]2C[C@]12C < CC1=C(C)C(C)=[PH](C)C1
0.0, 11.3 ± 0.6, 39.6 ± 0.6